Retro-[4+2] cycloaddition, calculated reaction energy (electronic energies, gas phase; products apart; closed-shell steps only; machine-learned potential)

(reaction energy; kcal/mol)
CC1CSC=NN1C → C/N=N/C=S.C=CC: +46 ± 1
Cl[C@@H]1CC[C@@H]2N=C12 → C=C.Cl/C=C1C=N/1: +36 ± 1
O=C1CCN=NC1(F)Cl → C=C=O.C=N/N=C(/F)Cl: +28 ± 1
CC1=CC(C[SiH3])CCC1 → C=C.C=C(C)/C=C/C[SiH3]: +42 ± 1
OC1=C=CCNN1 → C#CC(=N)O.C=N: -10 ± 1
COC1=NOCCN1C → C/N=C(/N=O)OC.C=C: +51 ± 2
COC1C=CONC1 → C=N.CO/C=C\C=O: -9 ± 1
NOC1(O)CC=NCO1 → C=CN=C.NOC(=O)O: +16 ± 1
FC1=C(Cl)OCNO1 → C=N.O=C(F)C(=O)Cl: -43 ± 1
CC1=C(Br)N(C#N)OCO1 → C=O.CC(=O)/C(Br)=N\C#N: -25 ± 1